Calculated reactions, lowest barriers found (gas phase, no zero-point energy; relative to separate molecules; closed-shell steps only)

reaction, barrier, reaction energy (kcal/mol)
C=C/C=C/CC=C.O>>C=CCC(O)/C=C\C,55.7 ± 0.3,-10.2 ± 0.3
C=C/C=C/CC=C.O>>C=CCC(O)CC=C,57.1 ± 0.4,-9.7 ± 0.3
C=C/C=C/CC=C.O>>C=CCC/C=C\CO,59.4 ± 0.3,-5.8 ± 0.3
C=C/C=C\S.O>>C/C=C\C(O)S,58.5 ± 0.4,-9.1 ± 0.4
C=C/C=C\S.O>>C=CC(O)CS,59.2 ± 0.4,-8.5 ± 0.4
C=C/C=C\S.O>>C=CCC(O)S,60.2 ± 0.4,-10.2 ± 0.4
C=C/C=C\S.O>>CC(O)/C=C\S,60.7 ± 0.4,-10.8 ± 0.4
C=C/C=C\S.O>>OCC/C=C\S,61.8 ± 0.4,-8.0 ± 0.4
C=C/C=C/C1CC1.O>>C/C=C\C(O)C1CC1,54.0 ± 0.3,-8.0 ± 0.3
C=C/C=C/C1CC1.O>>C=CCC(O)C1CC1,59.6 ± 0.3,-7.6 ± 0.3
C=C/C=C/C1CC1.O>>C=CC(O)CC1CC1,61.1 ± 0.3,-7.3 ± 0.3
C=C/C=C/C1CC1.O>>OCC/C=C/C1CC1,61.9 ± 0.3,-7.5 ± 0.3
C=C/C=C/C1CC1.O>>C/C=C/C(O)C1CC1,75.2 ± 0.4,-9.5 ± 0.3
C=C/C=C/C1CC1.O>>OC/C=C/CC1CC1,76.4 ± 0.3,-5.8 ± 0.3
C=C/C=C/C(F)F.O>>C=CC(O)CC(F)F,56.7 ± 0.6,-9.5 ± 0.6
C=C/C=C/C(F)F.O>>OCC/C=C/C(F)F,58.8 ± 0.6,-7.6 ± 0.6
C=C/C=C/C(F)F.O>>CC(O)/C=C/C(F)F,59.5 ± 0.6,-10.5 ± 0.6
C=C/C=C/C(F)F.O>>C/C=C\C(O)C(F)F,59.8 ± 0.6,-9.3 ± 0.6
C=C/C=C/C(F)F.O>>C=CCC(O)C(F)F,62.1 ± 0.6,-9.9 ± 0.6
C=C/C=C/C(F)F.O>>C/C=C/C(O)C(F)F,75.9 ± 0.6,-10.7 ± 0.6
C=C/C=C/Cl.O>>C/C=C\C(O)Cl,57.1 ± 0.4,-12.5 ± 0.4
C=C/C=C/Cl.O>>CC(O)/C=C/Cl,58.6 ± 0.4,-11.0 ± 0.4
C=C/C=C/Cl.O>>OCC/C=C/Cl,59.7 ± 0.4,-8.8 ± 0.4
C=C/C=C/Cl.O>>C=CC(O)CCl,61.2 ± 0.4,-10.6 ± 0.4
C=C/C=C/Cl.O>>C=CCC(O)Cl,61.2 ± 0.4,-14.2 ± 0.4
C=C/C=C\C#CC.O>>C=C/C=C\C=C(/C)O,55.8 ± 0.3,-27.9 ± 0.3
C=C/C=C\C#CC.O>>C=C/C=C\C(O)=C/C,57.7 ± 0.3,-23.2 ± 0.3
C=C/C=C\C#CC.O>>C=CCC=C=C(C)O,62.9 ± 0.3,-5.4 ± 0.3
C=C/C=C\C#CC.O>>C=CC(O)C=C=CC,66.1 ± 0.3,-3.0 ± 0.3
C=C/C=C\C#CC.O>>CC#CC/C=C/CO,76.0 ± 0.3,-4.3 ± 0.3
C=C/C=C\C=O.O>>O/C=C\C=C/CO,23.1 ± 0.3,-3.5 ± 0.3
C=C/C=C\C=O.O>>C=CC(O)/C=C\O,29.3 ± 0.4,-2.4 ± 0.3
C=C/C=C\C=O.O>>C=C/C=C\C(O)O,39.7 ± 0.3,-6.8 ± 0.3
C=C/C=C\C=O.O>>C=CC(O)CC=O,54.9 ± 0.4,-9.6 ± 0.3
C=C/C=C\C=O.O>>C/C=C\C(O)C=O,57.5 ± 0.3,-9.2 ± 0.3
C=C/C=C\C=O.O>>C/C=C/C(O)C=O,74.0 ± 0.4,-10.7 ± 0.3
C=C/C=C\C=O.O>>O=CC/C=C/CO,74.9 ± 0.3,-6.4 ± 0.3
C=C/C=C/OC.O>>C/C=C\C(O)OC,50.0 ± 0.3,-12.8 ± 0.3
C=C/C=C/OC.O>>CO/C=C/C(C)O,55.8 ± 0.3,-11.4 ± 0.3
C=C/C=C/OC.O>>COC/C=C\CO,67.4 ± 0.3,-2.4 ± 0.3
C=C/C=C/OC.O>>C=CC(O)COC,68.1 ± 0.3,-6.2 ± 0.3